Isomers, calculated energies in kJ/mol (electronic energies, gas phase; best shapes found)

CC(C)(CS)CSS  0
CC(C)(S)CSCS  28 ± 2
CC(C)(CS)SCS  31 ± 2

---

C=CC1=C(Cl)CCOC1  0
C=CC(=C)C(Cl)CC=O  18 ± 3
ClC12CC=C1COCC2  53 ± 3
C=C/C(Cl)=C(/C=C)CO  54 ± 3
C/C=C1/CO[C@H]2C[C@@]12Cl  75 ± 3

---

C=C(F)CBr  0
F/C=C\CBr  7 ± 1
C=CC(F)Br  12 ± 1

---

CO[C@H]1C[C@H](S)[C@@H](F)CS1  0
COC(CC=S)SCCF  109 ± 3
COCC[C@H](S)[C@@H](F)C=S  111 ± 3

---

C=C/C=C/CBr  0
C/C=C\C=C/Br  3 ± 2
C/C=C\C=C\Br  4 ± 2
C=CC(Br)C=C  21 ± 2
BrCC1C=CC1  46 ± 2
C=C[C@H]1C[C@@H]1Br  49 ± 2

---

CSCN(C)C(=O)CN  0
CN1CSCC1(O)CN  36 ± 3
CSCN(C)C1(O)CN1  155 ± 3
CSC[NH+](C)/C([O-])=C/N  177 ± 3
CSC[NH+](C)C1([O-])CN1  242 ± 3

---

C/C=C1\C=N[C@H](N)[C@H]1C  0
C=CC1=CN[C@H](N)[C@H]1C  18 ± 3
C=C/C(=C/NC=N)CC  40 ± 3
C=C/C(=C/N)C(C)C=N  62 ± 3
C=C[C@@H](C=N)[C@H](C)C=N  93 ± 3

---

CCC[C@H](C(C)=N)[C@@H](C)S  0
CCCC(C=S)C(C)(C)N  25 ± 3
CCC[C@H]1[C@H](S)C[C@]1(C)N  29 ± 3

---

CC[C@]1(C)C[C@H](C)CN1  0
CC/C(C)=N/CC(C)C  34 ± 3
C/C=C(\C)NCC(C)C  51 ± 3

---

CC1NCOC1=O  0
CC1(O)C=NCO1  62 ± 2
C=C1OCNC1O  110 ± 2
C[C@]12OCN[C@H]1O2  140 ± 2